Calculated reaction energies (gas phase, no zero-point energy; reactants and products apart; closed-shell steps only)

{"reactant": "CC/C=C(\\O)C(C)=O", "reactions_kj_mol": [{"product": "CC[C@@H]1C(=O)[C@]1(C)O", "reaction_energy": 152, "error": 1}, {"product": "C=C(O)/C(O)=C/CC", "reaction_energy": 72, "error": 1, "type": "[1,3] hydrogen shift"}, {"product": "CCCC(=O)C(C)=O", "reaction_energy": -5, "error": 1, "type": "[1,3] hydrogen shift"}, {"product": "C.C=CC(=O)C(C)=O", "reaction_energy": 84, "error": 1, "type": "loss of methane"}, {"product": "CC=O.CCC=C=O", "reaction_energy": 126, "error": 1, "type": "loss of acetaldehyde"}]}

{"reactant": "C=C/C=C1/CS1.CC1(Br)C=N1", "reactions_kj_mol": [{"product": "C[C@@]1(Br)[C@@H]2CC=C[C@@]3(CS3)N21", "reaction_energy": -224, "error": 3, "type": "[4+2] cycloaddition"}]}

{"reactant": "CC1C/C(=C\\F)C1=O", "reactions_kj_mol": [{"product": "C=CCC(=C=O)CF", "reaction_energy": 19, "error": 2}]}